Calculated reaction energies (electronic energies, gas phase; products apart; closed-shell steps only; machine-learned potential, ±3 kJ/mol)

**CO/C(C)=C(/N)C[SiH2]C**

| product | reaction energy (kJ/mol) | kind |
|---|---|---|
| COC(C)C(=[NH2+])C[SiH-]C | 143 | [1,4] hydrogen shift |
| CO/C(C)=C(/[NH3+])[CH-][SiH2]C | 236 | [1,3] hydrogen shift |
| CC.CC1=C(N)C[SiH2]O1 | -107 | loss of ethane |
| C.CO[C]C(=N)C[SiH2]C | 264 | loss of methane |
| COC(C)=C=N.C[SiH2]C | 133 |  |